Addition, calculated (electronic energies, gas phase; relative to separate molecules; closed-shell steps only; from a machine-learned potential, ±0.8 kcal/mol)

barrier, reaction energy in kcal/mol
CC1=CC(N)C1.N=C1NC=C1F | C[C@]1([C@@]2(F)C=NC2=N)C[C@H](N)C1 | 26 | -38
N=CNC(F)Cl.O=CC(O)C=O | O=C[C@@H](O)[C@H](O)/N=C/N[C@@H](F)Cl | 29 | -18
NC1C=C(O)C1.O=C1NCCS1 | N[C@H]1C[C@](O)(OC2=NCCS2)C1 | 32 | -13
O=CC(=O)O.PSC1=NCC1 | O=C(O)COC1(SP)CC=N1 | 40 | -8
C=C1CNP1.CC1(N)CC=N1 | C[C@@]1(N)C=CN1C[C@@H]1CNP1 | 44 | -13
CN=C=CC=O.O[C@@H]1N[C@]12CS2 | C/N=C(/CC=O)N1[C@@H](O)[C@@]12CS2 | 45 | -28
CC(=O)C(C)O.PSC1=NCC1 | C[C@@H](O)[C@@](C)(O)[C@@]1(SP)CC=N1 | 50 | -7
C=CC(F)(F)F.CP(O)CO | CP(O)COCCC(F)(F)F | 51 | -18
C=C/C=C/NC.C[C@@H]1[C@@H](Cl)[C@@H]1Br | CNC/C=C\C[C@@]1(C)[C@@H](Cl)[C@@H]1Br | 60 | -14
C=NC(=O)N=N.CNN1C=CC1 | C=N[C@@](O)(N=N)[C@H]1C=CN1NC | 60 | -16